Isomers by computed energy, kJ/mol (gas phase, no zero-point energy; best shapes found)

| isomer | energy |
|---|---|
| CCC1=CC=C(C=O)C1 | 0 |
| CCC1=CC(C=O)=CC1 | 9 ± 2 |
| CCC1C=CC=C1C=O | 12 ± 2 |
| O=C[C@]12C=C[C@H](CC1)C2 | 21 ± 2 |
| CCC1C=CC(C=O)=C1 | 21 ± 2 |

| isomer | energy |
|---|---|
| C=C1CC(C(C)ON)=C1Br | 0 |
| C=C=C(Br)C(=C)C(C)ON | 33 ± 3 |
| C=C1[NH2+]OC(C)C(=C)[C-]1Br | 113 ± 3 |

| isomer | energy |
|---|---|
| C=C1CCP2OC12 | 0 |
| O=CCC1=PCC1 | 67 ± 2 |
| C=C1CCP1C=O | 78 ± 2 |
| C#CCC/P=C/O | 176 ± 2 |

| isomer | energy |
|---|---|
| NC(=O)C1=CCO1 | 0 |
| N=C1O[C@H]2CO[C@@H]12 | 105 ± 2 |
| NC1=C2OCC2O1 | 296 ± 2 |